Ring closure (ring of 5), calculated barrier and reaction energy (gas phase, no zero-point energy; closed-shell steps only)

(barrier, reaction energy; kJ/mol)
CN=C=CNC=N → C[N-]c1c[nH]c[nH+]1: 43 ± 2, -39 ± 2
C=C=C(O)C(=C=N)C=C → C=CC1=C(O)C(=C)N[C]1: 117 ± 3, -52 ± 3
C=C/C(=N/C)C(F)=S → C[N-]C1=CC[S+]=C1F: 176 ± 9, 118 ± 9
C#CC(=N)C(C)(F)CN → [CH-]=C1[NH2+]CC(C)(F)C1=N: 162 ± 3, 151 ± 3
C=C(F)P1SC(O)([SiH3])CC1=C → OC1([SiH3])CC2=P(=C(F)CC2)S1: 300 ± 9, 163 ± 12